Loss of methane, calculated (gas phase, no zero-point energy; reactants and products apart; closed-shell steps only; from a machine-learned potential)

barrier, reaction energy in kJ/mol
CS/C(N=C=CS)=C(\C)Cl | C.C=C(Cl)C(=S)N=C=CS | 291 ± 9 | 79 ± 3
CC(=O)N/C=C/CC=O | C.O=C=N/C=C/CC=O | 362 ± 3 | 72 ± 3
CC[Si]1(C)CCCC1 | C.CC=[Si]1CCCC1 | 399 ± 2 | 213 ± 2
CCC(C)(O)CPN | C.CCC(=O)CPN | 369 ± 2 | 34 ± 2
CS/C=C(\C)C(C)C | C.C=C(C=S)C(C)C | 295 ± 2 | 66 ± 2
COCCOCOC | C.COCOCC=O | 384 ± 8 | 0 ± 1
[BH3-][O+](C)C(=O)C#C | BOC(=O)C#C.C | 231 ± 3 | -166 ± 2
C=C(O)C(C)(N)/C(C)=N\C | C.C=N/C(C)=C(/N)C(=C)O | 326 ± 3 | 54 ± 3
COCCOCOCC(=O)O | C.O=CCOCOCC(=O)O | 391 ± 9 | 11 ± 2
B/C(CC)=C(\Cl)SC | B/C(=C/C)C(=S)Cl.C | 292 ± 2 | 55 ± 2
CC(=O)NCOCOCN | C.NCOCOCN=C=O | 373 ± 3 | 71 ± 3
COCOCO | C.O=COCO | 376 ± 8 | -67 ± 1
CC(=O)N/C=C/C(C=O)S(C)(=O)=O | C.CS(=O)(=O)C(C=O)/C=C/N=C=O | 364 ± 4 | 77 ± 4
Br.COCOCC(C)(C)C | Br.C.COCOC=C(C)C | 268 ± 3 | 67 ± 3
CC/N=C(\C)CCS | C.C=NC(=C)CCS | 340 ± 2 | 100 ± 2